Calculated reaction path (gas phase, no zero-point energy; ±0.6 kcal/mol)

C[C@H]1C[C@H]1SSC=O → CC1CC1=S.OC=S

Reactant (Å):
C -0.58 -1.87 0.42
C -0.63 -0.88 -0.71
C -1.79 0.07 -0.83
C -0.42 0.60 -0.48
S -0.22 1.28 1.14
S 1.69 0.73 1.61
C 2.66 1.87 0.65
O 2.23 2.68 -0.13
H 0.44 -2.16 0.64
H -1.02 -1.46 1.33
H -1.14 -2.77 0.15
H -0.21 -1.23 -1.64
H -2.52 0.05 -0.03
H -2.18 0.32 -1.80
H 0.11 1.15 -1.25
H 3.73 1.72 0.84

Transition state (Å), 59.5 kcal/mol above it:
C -0.99 -2.10 0.08
C -0.50 -0.83 -0.55
C -1.44 0.38 -0.67
C -0.30 0.38 0.28
S -0.04 0.73 1.87
S 2.14 1.79 1.94
C 2.48 1.81 0.31
O 1.60 1.85 -0.62
H -0.17 -2.66 0.52
H -1.70 -1.87 0.88
H -1.49 -2.74 -0.65
H 0.16 -0.95 -1.40
H -2.44 0.28 -0.26
H -1.38 0.98 -1.57
H 0.68 1.30 -0.25
H 3.52 1.75 -0.01

Product (Å), at 30.1 kcal/mol:
C -1.66 -2.45 -0.25
C -0.31 -1.79 -0.38
C -0.19 -0.38 -1.00
C -0.01 -0.61 0.44
S 0.26 -0.01 1.90
S 3.04 2.99 1.48
C 1.80 3.45 0.54
O 0.64 2.84 0.40
H -1.66 -3.16 0.57
H -2.43 -1.70 -0.05
H -1.92 -2.97 -1.17
H 0.53 -2.45 -0.58
H -1.10 0.11 -1.31
H 0.68 -0.15 -1.59
H 0.61 2.04 0.98
H 1.84 4.33 -0.09

Bond lengths, start to saddle to product (Å; atoms in order): C4-H15 1.08, 1.45, 2.78; S5-S6 2.04, 2.43, 4.11; O8-H15 2.85, 1.13, 0.98